Ring closure (ring of 4), calculated barrier and reaction energy (gas phase, no zero-point energy; machine-learned potential)

(barrier, reaction energy; kJ/mol)
CC/C(Cl)=C(/C)N=S → CCC1(Cl)SN=C1C: 76 ± 9, -57 ± 9
CS/C=C(\C)C(C)=S → CSC1SC(C)=C1C: 93 ± 2, 12 ± 3
C=C(C#CC)C=S → CC#CC1=CSC1: 121 ± 2, -1 ± 2
C/C=N\C(Cl)=C=CF → CC1N=C(Cl)/C1=C/F: 128 ± 2, -67 ± 2
C=C(N=O)C(N)Cl → NC(Cl)C1=NOC1: 162 ± 2, 4 ± 2
C=C(C)C(=C)[SiH2]CC → CC[SiH2]C1=C(C)CC1: 177 ± 2, 21 ± 2
C=C(C)/C(C)=C(\C)CCC=O → CC1=C(C)C(C)(CCC=O)C1: 178 ± 2, 6 ± 2
C/C=N\C=C\CCC → CCC[C@H]1C=N[C@H]1C: 180 ± 2, 24 ± 2
C/C(O)=N/C(=C/N)C(S)Br → C[C@]1(O)N=C([C@@H](S)Br)[C@H]1N: 180 ± 3, 57 ± 3
C#CC(C)(N)CC#CF → C#CC1(C)C/C(=[C-]/F)[NH2+]1: 180 ± 3, 168 ± 3
CO/C=C(\C)C(=O)Br → COC1OC(Br)=C1C: 194 ± 2, 147 ± 2
C/C=C/C(=O)C(N)=O → CC1C=C(C(N)=O)O1: 211 ± 2, 109 ± 2